Computed reactions and their energies (gas phase, no zero-point energy; products apart; from a machine-learned potential, ±2 kJ/mol)

reaction, reaction energy (kJ/mol)
CSCC(=S)S>>C[SH+]CC(=S)[S-]  +139
CSCC(=S)S>>C=C(S)S.C=S  +150
CSCC(=S)S>>CSC=C(S)S  +32
CSCC(=S)S>>CSC=C=S.S  +129
CSCC(=S)S>>CSC.S=C=S  -14
CSCC(=S)S>>SC1(S)CSC1  +34
CC1=C=C(Br)C[C@H](F)[C@@]1(C)Br>>Br.C=C1C(C)=C=C(Br)CC1F  +81
CC1=C=C(Br)C[C@H](F)[C@@]1(C)Br>>Br.CC1=C=C(Br)CC(F)=C1C  +79
CC1=C=C(Br)C[C@H](F)[C@@]1(C)Br>>CC1=C=C(Br)C=CC1(C)Br.F  +60
CC1=C=C(Br)C[C@H](F)[C@@]1(C)Br>>CC1=C[C@@]2(Br)C[C@H](F)[C@]1(Br)C2  -183
C[C@H](F)[C@@H]1O[C@@H]1N>>C[C@H](F)[C@H](O)C=N  -62
C[C@H](F)[C@@H]1O[C@@H]1N>>CC(F)C(=O)CN  -81
C[C@H](F)[C@@H]1O[C@@H]1N>>CC(F)/C(O)=C\N  -36
C[C@H](F)[C@@H]1O[C@@H]1N>>C/C(F)=C/C(N)O  -50
C[C@H](F)[C@@H]1O[C@@H]1N>>C/C=C1\OC1N.F  +76